[1,5] hydrogen shift, calculated (electronic energies, gas phase; closed-shell steps only; machine-learned potential, ±0.5 kcal/mol)

(barrier; kcal/mol)
C=C(N)C=C(N)N → C/C(N)=C\C(=N)N: 22.0
C/C(C#N)=C/S → CC(=C=N)C=S: 38.7
CC#CC(=O)CF → C=C=C=C(O)CF: 61.4
CC1=C(N)C(N)=CC1 → C=C1CCC(N)=C1N: 75.4
C#CC1=C[SiH2]C(C)=C1C → C#CC1=C(C)C(=C)[SiH2]C1: 76.9
CC1=C(C)N=C(CN)C1 → C=C1CC(CN)N=C1C: 78.2
C=C(O)/C(O)=N/C → C=N/C(O)=C(/C)O: 88.2
N=C(SN)C1=NCC1 → NS/C(N)=C1\CC=N1: 93.3